Loss of hydrogen, calculated (gas phase, electronic energies; products apart; closed-shell steps only)

barrier, reaction energy in eV
- C[BH2-]OC(=[OH+])CCOCOC → CBOC(=O)CCOCOC.[H][H]: 0.44 ± 0.03, -0.30 ± 0.03
- C[C@H](CCl)[C@@H](C)CS → C/C(=C\S)C(C)CCl.[H][H]: 3.57 ± 0.09, 1.38 ± 0.02
- OC1(Cl)PNN=C1F → O=c1c(F)n[nH]p1Cl.[H][H]: 2.33 ± 0.02, 0.12 ± 0.02
- FC(F)C([SiH3])P → FC(F)C1[SiH2]P1.[H][H]: 3.17 ± 0.02, 1.16 ± 0.02
- C[C@@H](O)[Si@H](C)C#N → CC(=O)[SiH](C)C#N.[H][H]: 3.94 ± 0.02, 1.07 ± 0.02
- C=C/N=C\O → C=C=NC=O.[H][H]: 2.82 ± 0.02, 1.65 ± 0.02
- BCN/C=C\O → BC/N=C/C=O.[H][H]: 3.08 ± 0.02, 1.01 ± 0.02
- CC(C)C1(C)OP1 → CC1(C)P2OC21C.[H][H]: 3.47 ± 0.09, 1.77 ± 0.02
- C[SiH](Cl)C(=O)CN → C[Si]1(Cl)NCC1=O.[H][H]: 2.66 ± 0.02, 0.54 ± 0.02
- CC(F)/C(CC=S)=C(/N)F → CC(F)/C(=C/C=S)C(=N)F.[H][H]: 2.99 ± 0.03, 1.25 ± 0.03
- NCC(O)PCl → NCC(=O)PCl.[H][H]: 3.97 ± 0.02, 1.08 ± 0.02